Computed reactions and their energies (gas phase, electronic energies; reactants and products apart; closed-shell steps only)

N#CC1CC[BH-]1[O+]1CC1P
1. N#CC1CC[BH-]1/[O+]=C/CP; ΔE = -27.0 ± 0.7 kcal/mol

OC(Cl)CCCCl
1. Cl.O=CCCCCl; ΔE = +10.2 ± 0.5 kcal/mol  (loss of hydrogen chloride)
2. Cl.O/C=C/CCCl; ΔE = +19.4 ± 0.5 kcal/mol  (loss of hydrogen chloride)
3. C=CCC(O)Cl.Cl; ΔE = +17.9 ± 0.5 kcal/mol  (loss of hydrogen chloride)
4. Cl.ClC1CCCO1; ΔE = +8.9 ± 0.5 kcal/mol  (loss of hydrogen chloride)
5. OC(CCl)CCCl; ΔE = +3.7 ± 0.5 kcal/mol
6. Cl/C=C/CCCl.O; ΔE = +17.5 ± 0.5 kcal/mol  (loss of water)
7. CCCCl.O=CCl; ΔE = +11.9 ± 0.5 kcal/mol

CC1=CBN=C1C
1. C=C1NBC=C1C; ΔE = -29.3 ± 0.5 kcal/mol  ([1,3] hydrogen shift)
2. C=C1[C@@H]2BN[C@]12C; ΔE = +26.6 ± 0.5 kcal/mol

CP(C)CC(=O)C[O-]
1. [CH2-]P(C)CC(=O)CO; ΔE = +8.2 ± 0.6 kcal/mol  ([1,6] hydrogen shift)
2. C=C([O-])COP(C)C; ΔE = -6.5 ± 0.6 kcal/mol  ([1,4] shift of a group)
3. CP(C)/C=C(\[O-])CO; ΔE = -16.7 ± 0.6 kcal/mol  ([1,4] hydrogen shift)
4. CP(C)C/C([O-])=C\O; ΔE = +3.7 ± 0.6 kcal/mol  ([1,2] hydrogen shift)

O=C=C1N=C=NCS1
1. [O-]C1=NC2=NC[S+]=C12; ΔE = -6.7 ± 0.6 kcal/mol
2. C=S.N#CN=C=C=O; ΔE = +29.9 ± 0.6 kcal/mol  (retro-[4+2] cycloaddition)

C#CN(N)CF.S=NC1COC1
1. C=C(SN=C1COC1)N(N)CF; ΔE = -62.4 ± 2.2 kcal/mol  (addition)

NC12O[S+]1[C-]2Cl.NC=C=CCO
1. NC#C[C@@H](CO)[C@@]1(N)OS[C@@H]1Cl; ΔE = -27.7 ± 0.8 kcal/mol

CC/C(C)=C(/C)C(C)Br
1. C/C=C(/C)C(C)(Br)CC; ΔE = +3.9 ± 0.6 kcal/mol  ([1,3] shift of a group)